Retro-[2+2] cycloaddition, calculated barrier and reaction energy (gas phase, no zero-point energy; products apart; closed-shell steps only)

barrier, reaction energy in eV
O=C1OC(F)(N2CC2)S1 → FC(=S)N1CC1.O=C=O: 0.88 ± 0.03, -0.25 ± 0.03
O=C1O[C@]2(Br)NC[C@H]12 → BrC1=CCN1.O=C=O: 0.90 ± 0.02, -0.33 ± 0.02
CC(C)SC1(C)CCO1 → C=C(C)SC(C)C.C=O: 2.12 ± 0.03, 0.53 ± 0.03
CCN(Br)C1(C)CCC1=O → C=C(C)N(Br)CC.C=C=O: 2.23 ± 0.03, 1.07 ± 0.03
N[C@H](O)[C@@H]1CPC1=O → C=CC(N)O.O=C=P: 2.39 ± 0.03, 0.96 ± 0.02
C#CC[C@H]1O[C@@](Cl)(C#N)[C@@H]1O → C#CC/C=C/O.N#CC(=O)Cl: 2.67 ± 0.03, 0.38 ± 0.03
CCC1(C=O)CN(C)C1 → C=C(C=O)CC.C=NC: 2.69 ± 0.09, 0.44 ± 0.03
C[C@]1(CO)CC[C@H]1N → C=C(C)CO.C=CN: 2.72 ± 0.09, 0.91 ± 0.02
CC1=N[C@H]2CC[C@@]12O → C=C.CC1=NC=C1O: 3.02 ± 0.02, 2.37 ± 0.02
CC12CCN1OC(=O)C(=O)C2 → C=C.CC1=NOC(=O)C(=O)C1: 3.28 ± 0.03, 0.52 ± 0.03